Calculated reactions, lowest barriers found (electronic energies, gas phase; reactants and products apart; closed-shell steps only; from a machine-learned potential)

N#CS/N=C1/CN1

| product | barrier (kcal/mol) | reaction energy (kcal/mol) | kind |
|---|---|---|---|
| C=N.[C-]#[N+]SC#N | 38 ± 1 | 18 ± 1 | retro-[2+1] cycloaddition |
| C=N/C=N\SC#N | 70 ± 1 | -20 ± 1 |  |

* * *

CCC#C[Si@](C)(O)[C@@H](C)F

| product | barrier (kcal/mol) | reaction energy (kcal/mol) | kind |
|---|---|---|---|
| C=C[Si](C)(O)C#CCC.F | 56 ± 1 | 11 ± 1 | loss of hydrogen fluoride |
| C.CCC#C[Si](=O)C(C)F | 70 ± 1 | 44 ± 1 | loss of methane |
| CC/C=C1/O[Si@]1(C)[C@@H](C)F | 72 ± 1 | 32 ± 1 |  |
| C=CF.CCC=C=[Si](C)O | 73 ± 1 | 60 ± 1 |  |
| C=C=C(C)[Si@](C)(O)[C@@H](C)F | 83 ± 2 | 6 ± 1 | [1,3] shift of a group |
| CCC1=C[Si@](C)(O)[C@H](F)C1 | 84 ± 2 | -21 ± 1 |  |
| C.CC=C=C=[Si](O)C(C)F | 87 ± 1 | 62 ± 1 | loss of methane |
| C#CCC.C/C(F)=[Si](/C)O | 99 ± 1 | 69 ± 1 |  |

* * *

CC(C)(F)CN.CO/C=C(\C)O

| product | barrier (kcal/mol) | reaction energy (kcal/mol) | kind |
|---|---|---|---|
| CO[C@H](NCC(C)(C)F)[C@H](C)O | 62 ± 1 | -20 ± 1 | addition |

* * *

OCC(O)(CC=S)C(=S)Cl

| product | barrier (kcal/mol) | reaction energy (kcal/mol) | kind |
|---|---|---|---|
| C=CSS/C(Cl)=C(/O)CO | 16 ± 1 | -2 ± 1 | [3,3] sigmatropic shift |
| O[C@]1(C(=S)Cl)CO[C@H](S)C1 | 32 ± 1 | -9 ± 1 |  |
| C=CS.O=C(CO)C(=S)Cl | 34 ± 1 | 18 ± 1 |  |
| C=O.O/C(CC=S)=C(/S)Cl | 38 ± 1 | 22 ± 1 | loss of formaldehyde |
| C=CS.O/C=C(/O)C(=S)Cl | 43 ± 2 | 15 ± 1 |  |
| O=C(CO)CC=S.S[C]Cl | 55 ± 1 | 58 ± 1 |  |
| OCC(O)(/C=C/S)C(=S)Cl | 63 ± 1 | 4 ± 1 | [1,3] hydrogen shift |